[1,2] shift of a group, calculated (electronic energies, gas phase; closed-shell steps only; machine-learned potential)

(barrier; kJ/mol)
C=C=C(Cl)N=O → C=C(Cl)C#[N+][O-]: 104 ± 2
CPNC1(N)NN(C)CC1=O → CPNC1=[NH+]N(C)CC1(N)[O-]: 146 ± 3
CCOC(=O)C(N)(O)CC → CCOC([O-])(O)C(=[NH2+])CC: 159 ± 3
O=C1N[C@H]([N+](=O)[O-])[C@@H]1CO → O=NO[C@H]1NC(=O)[C@H]1CO: 210 ± 3
NC(=O)[C@H]1NC(=O)[C@H]1[N+](=O)[O-] → NC(=O)[C@H]1NC(=O)[C@H]1ON=O: 273 ± 3
CCN(C)C1=CCC1 → CC[N+]1(C)[C-]=CCC1: 362 ± 9